Calculated reactions, lowest barriers found (gas phase, no zero-point energy; relative to separate molecules; closed-shell steps only; ±4 kJ/mol)

From C/C(Cl)=C1/[C]O1.CCC(N)SN

| product | reaction energy (kJ/mol) | barrier (kJ/mol) | kind |
|---|---|---|---|
| C/C(Cl)=C1\O[C@]1(C)C[C@@H](N)SN | -300 | 328 |  |